Easiest reactions found, calculated (electronic energies, gas phase; relative to the pair in contact; products in contact; closed-shell steps only)

{"reactant": "CS/C=C/C#N.[C-]#N", "reactions_ev": [{"product": "CSC(C#N)[CH-]C#N", "barrier": 0.59, "reaction_energy": -0.25, "error": 0.02, "type": "addition"}, {"product": "C#N.CS/[C-]=C/C#N", "barrier": 0.69, "reaction_energy": 0.63, "error": 0.02, "type": "hydrogen transfer between molecules"}, {"product": "CC#N.N#C/C=C/[S-]", "barrier": 0.88, "reaction_energy": -1.22, "error": 0.03, "type": "substitution at carbon"}]}


{"reactant": "C[O-].N#C/C=C/CCl", "reactions_ev": [{"product": "CO.N#C/[C-]=C/CCl", "barrier": 0.05, "reaction_energy": -0.18, "error": 0.02, "type": "hydrogen transfer between molecules"}]}


{"reactant": "N#C/C=C/c1ccc(F)cc1.O=P([O-])(O)O", "reactions_ev": [{"product": "N#CCC(OP(=O)([O-])O)c1ccc(F)cc1", "barrier": 2.18, "reaction_energy": -0.35, "error": 0.05, "type": "addition"}]}


{"reactant": "O=[N+]([O-])COP(=O)([O-])O.[N-]=[N+]=N", "reactions_ev": [{"product": "N#N.O=[N+]([O-])COP1([O-])(O)NO1", "barrier": 2.43, "reaction_energy": 1.19, "error": 0.04}]}


{"reactant": "CC/C=C/C#N.[Br-]", "reactions_ev": [{"product": "CC/C=C\\Br.[C-]#N", "barrier": 3.3, "reaction_energy": 2.03, "error": 0.03, "type": "substitution at carbon"}, {"product": "CCBr.[CH-]=CC#N", "barrier": 4.79, "reaction_energy": 3.24, "error": 0.02, "type": "substitution at carbon"}]}


{"reactant": "CC#[O+].N#C/C=C/CC(=O)O", "reactions_ev": [{"product": "CC(=O)[N+]#C/C=C/CC(=O)O", "barrier": 0.03, "reaction_energy": -0.06, "error": 0.03, "type": "addition"}, {"product": "C/C(O)=[O+]/C(=O)C/C=C/C#N", "barrier": 1.2, "reaction_energy": 0.17, "error": 0.03}]}